Calculated reactions, lowest barriers found (gas phase, electronic energies; products apart; closed-shell steps only; from a machine-learned potential)

Start: CCN(C)/C=C/CN

| product | reaction energy (kcal/mol) | barrier (kcal/mol) |
|---|---|---|
| C/N=C\CCN.C=C | 22 ± 1 | 62 ± 1 |
| C=CN(C)CC.C=N | 22 ± 1 | 73 ± 2 |
| CCN(C)C1CCN1 | 10 ± 1 | 73 ± 1 |

* * *

Start: CC(=O)NCN(C)/C=C/c1ccco1

| product | reaction energy (kcal/mol) | barrier (kcal/mol) |
|---|---|---|
| C/C([O-])=N/C[NH+](C)/C=C/c1ccco1 | 40 ± 1 | 50 ± 1 |

* * *

Start: C#CCCN(C)/C=C/CCl

| product | reaction energy (kcal/mol) | barrier (kcal/mol) |
|---|---|---|
| C#CCC[NH+](C)/C=[C-]/CCl | 60 ± 1 | 68 ± 1 |

* * *

Start: COCN(C)/C=C/CO

| product | reaction energy (kcal/mol) | barrier (kcal/mol) |
|---|---|---|
| C=CN(C)COC.C=O | 19 ± 1 | 67 ± 1 |
| C/N=C/C(C)CO.C=O | 5 ± 1 | 80 ± 1 |
| C=C=CN(C)COC.O | 26 ± 1 | 80 ± 1 |

* * *

Start: CN(C)/C=C/N(C)CC#N

| product | reaction energy (kcal/mol) | barrier (kcal/mol) |
|---|---|---|
| C=C=NC(/C=N\C)N(C)C | 24 ± 1 | 43 ± 1 |
| CN(C)C/C=[N+](/C)[CH-]C#N | 18 ± 1 | 47 ± 1 |
| C=C=N.C=N/C=C/N(C)C | 36 ± 1 | 73 ± 1 |

* * *

Start: CN(/C=C/[N+](=O)[O-])CC(F)F

| product | reaction energy (kcal/mol) | barrier (kcal/mol) |
|---|---|---|
| C[N+](=C=CN([O-])O)CC(F)F | 36 ± 1 | 37 ± 1 |
| CN(C=C=[N+]([O-])O)CC(F)F | 42 ± 1 | 59 ± 1 |
| C#CN(C)CC(F)F.O=NO | 40 ± 1 | 68 ± 1 |

* * *

Start: CN(C)/C=C/F

| product | reaction energy (kcal/mol) | barrier (kcal/mol) |
|---|---|---|
| [CH2-]/[N+](C)=C\CF | 22 ± 1 | 47 ± 1 |
| C#CN(C)C.F | 26 ± 1 | 76 ± 1 |
| C=[N+](C)/[C-]=C/F.[H][H] | 74 ± 1 | 84 ± 1 |

* * *

Start: CN(/C=C\F)CCC#N

| product | reaction energy (kcal/mol) | barrier (kcal/mol) |
|---|---|---|
| C/N=C/CF.C=CC#N | 15 ± 1 | 47 ± 1 |
| CN([C]CF)CCC#N | 28 ± 1 | 57 ± 1 |
| C/N=C\CF.C=CC#N | 19 ± 1 | 61 ± 1 |
| CN1CC=C=NC(F)C1 | 27 ± 1 | 71 ± 1 |

* * *

Start: CSCN(C)/C=C/CCO

| product | reaction energy (kcal/mol) | barrier (kcal/mol) |
|---|---|---|
| C=CCN(C)CSC.C=O | 25 ± 1 | 53 ± 1 |
| C/C=C/N(C)CSC.C=O | 18 ± 1 | 93 ± 1 |

* * *

Start: CC(=O)N/C=C/N(C)CN

| product | reaction energy (kcal/mol) | barrier (kcal/mol) |
|---|---|---|
| C/N=C\CNC(C)=O.C=N | 23 ± 1 | 52 ± 1 |
| C=N.CN/C=C/NC(C)=O | 21 ± 1 | 63 ± 1 |
| C=C(O)N/C=C/N(C)CN | 26 ± 1 | 71 ± 1 |
| CC(=O)NC1CN(C)CN1 | -8 ± 1 | 78 ± 1 |
| CC(=O)[NH2+]/C=[C-]/N(C)CN | 85 ± 1 | 85 ± 1 |
| C.CN(/C=C/N=C=O)CN | 15 ± 1 | 85 ± 1 |

* * *

Start: CN(/C=C/N)CCF

| product | reaction energy (kcal/mol) | barrier (kcal/mol) |
|---|---|---|
| C/[N+](=C/CN)[CH-]CF | 26 ± 1 | 48 ± 1 |
| C/N=C/CN.C=CF | 16 ± 1 | 60 ± 1 |
| CN(/[C-]=C/[NH3+])CCF | 59 ± 1 | 63 ± 1 |
| C/N=C\CN.C=CF | 20 ± 1 | 64 ± 1 |
| CN(CC=N)CCF | -1 ± 1 | 67 ± 1 |

* * *

Start: C=CN(C)CC#CC

| product | reaction energy (kcal/mol) | barrier (kcal/mol) |
|---|---|---|
| C=C=C(C)C/C=N\C | -4 ± 1 | 39 ± 1 |
| C=C=CC.C=CN=C | 19 ± 1 | 53 ± 1 |
| C=C[NH+](C)CC#C[CH2-] | 60 ± 1 | 65 ± 1 |
| C=C=C=C.C=CNC | 30 ± 1 | 66 ± 1 |
| C=C=CC.C=C=NC | 24 ± 1 | 67 ± 1 |
| CC1=C=CN(C)C1C | 12 ± 1 | 83 ± 2 |